Computed barriers and reaction energies (gas phase, electronic energies; products apart; closed-shell steps only; machine-learned potential)

C[N:1]1C(=S)CC(=O)[CH:2]1[NH2:3] → C[NH:1]C(=S)CC(=O)[CH:2]=[NH:3] (rearrangement): broken N1–C2, N3–H4; formed N1–H4; activation energy 59 ± 1 kcal/mol, ΔE = 13 ± 1 kcal/mol

CN1C(=S)C[C:1](=[O:2])C1[NH2:3] → CN1C(=S)C[C@@:1]2([OH:2])[C@@H]1[NH:3]2 (rearrangement): broken N3–H4; formed C1–N3, O2–H4; activation energy 67 ± 1 kcal/mol, ΔE = 23 ± 1 kcal/mol

C[N:1]1C(=S)[CH2:2]C(=O)C1N → C[NH+:1]1C(=S)[CH:2]=C([O-])C1N (hydrogen shift): broken C2–H3; formed N1–H3; activation energy 72 ± 1 kcal/mol, ΔE = 18 ± 1 kcal/mol

CN1[C:1](=S)CC(=O)[CH:2]1N → CN1[CH:1]([S-])CC(=O)[C:2]1=[NH2+] (hydrogen shift): broken C2–H3; formed C1–H3; activation energy 72 ± 1 kcal/mol, ΔE = 22 ± 1 kcal/mol

CN1C(=S)[CH2:1]C(=[O:2])C1N → CN1C(=S)[CH:1]=C([OH:2])C1N ([1,3] hydrogen shift): broken C1–H3; formed O2–H3; activation energy 76 ± 1 kcal/mol, ΔE = 4 ± 1 kcal/mol

CN1C(=S)[CH2:1][C:2](=O)[CH:3]1N → CN(C(=S)/[CH:1]=[CH:2]/[O-])[CH:3]=[NH2+] (rearrangement): broken C1–H4, C2–C3; formed C2–H4; activation energy 80 ± 2 kcal/mol, ΔE = 30 ± 1 kcal/mol


C=C=[C:1](N=[O:2])[CH:3](N)[OH:4] → C=C=[C:1]=N[OH:2].N[CH:3]=[O:4] (fragmentation): broken C1–C3, O4–H5; formed O2–H5; activation energy 35 ± 1 kcal/mol, ΔE = 2 ± 1 kcal/mol

C=C=C(N=O)[CH:1]([NH2:2])[OH:3] → C=C=C(N=O)[CH:1]=[O:3].[NH3:2] (loss of ammonia): broken C1–N2, O3–H4; formed N2–H4; activation energy 41 ± 1 kcal/mol, ΔE = 14 ± 1 kcal/mol

O=N[C:2](=C=[CH2:1])[CH:3](O)[NH2:4] → O=N[C:2]#C[CH3:1].O[CH:3]=[NH:4] (fragmentation): broken C2–C3, N4–H5; formed C1–H5; activation energy 53 ± 1 kcal/mol, ΔE = 21 ± 1 kcal/mol

NC(O)C(=C=[CH2:1])[N:2]=O → NC(O)/C(C#[CH:1])=[NH+:2]\[O-] ([1,4] hydrogen shift): broken C1–H3; formed N2–H3; activation energy 55 ± 1 kcal/mol, ΔE = -7 ± 1 kcal/mol

C=C=C(N=O)[CH:1]([NH2:2])[OH:3] → C=C=C(N=O)[CH:1]=[NH:2].[OH2:3] (loss of water): broken C1–O3, N2–H4; formed O3–H4; activation energy 57 ± 1 kcal/mol, ΔE = 14 ± 1 kcal/mol


CC[C:1]1([OH:2])C(=[S:3])/[C:4]1=C(/O)Cl → CC[C:1](C([SH:3])=[C:4]=C(O)Cl)=[O:2] (rearrangement): broken C1–C4, O2–H5; formed S3–H5; activation energy 13 ± 1 kcal/mol, ΔE = -20 ± 1 kcal/mol

CC[C:1]1([OH:2])C(=S)/C1=C(\Cl)[OH:3] → CC[C:1]1=C(C(Cl)=[O:3])C1=S.[OH2:2] (loss of water): broken C1–O2, O3–H4; formed O2–H4; activation energy 16 ± 1 kcal/mol, ΔE = -5 ± 1 kcal/mol

CCC1(O)C(=S)/C1=[C:1](/[OH:2])[Cl:3] → CCC1(O)C(=S)C1=[C:1]=[O:2].[ClH:3] (loss of hydrogen chloride): broken C1–Cl3, O2–H4; formed Cl3–H4; activation energy 44 ± 1 kcal/mol, ΔE = 5 ± 1 kcal/mol